Computed reactions and their energies (gas phase, no zero-point energy; relative to separate molecules; machine-learned potential)

Reactant: CC(=O)C1=NN1.CC/C=C\Cl
Product: CCC(CCl)N1N=C1C(C)=O
Reaction energy: -21.9 ± 0.8 kcal/mol

Reactant: CC(=O)C1=NN1.CC/C=C\Cl
Product: C=C(OC(Cl)CCC)C1=NN1
Reaction energy: -10.5 ± 0.8 kcal/mol

Reactant: CC(=O)C1=NN1.CC/C=C\Cl
Product: C/C=C/[C@@H](Cl)O[C@@H](C)C1=NN1
Reaction energy: -9.8 ± 0.8 kcal/mol

Reactant: O=C1C=CC1
Product: C=CC=C=O
Reaction energy: -3.4 ± 0.2 kcal/mol

Reactant: O=C1C=CC1
Product: O=C1[C@H]2C[C@@H]12
Reaction energy: 21.7 ± 0.2 kcal/mol

Reactant: O=C1C=CC1
Product: OC1=CC=C1
Reaction energy: 48.6 ± 0.2 kcal/mol